Calculated reactions and barriers (gas phase, electronic energies; relative to the pair in contact; products in contact; closed-shell steps only; from a machine-learned potential, ±0.6 kcal/mol)

reactant: FC(F)(F)CN=C=[N-:1].[O-][N+:3](=[CH2:2])[OH:4]
product: [O-][N:3]([N:1]=C=NCC(F)(F)F)[CH:2].[OH2:4]
bonds: broken C2–H5, N3–O4; formed N1–N3, O4–H5
barrier: 77 kcal/mol
reaction energy: +38 kcal/mol

reactant: CN(C)C1[O:1][CH2:2]1.[Br-:3]
product: CN(C)C([OH:1])[CH-:2][Br:3]
bonds: broken O1–C2, C2–H4; formed O1–H4, C2–Br3
barrier: 69 kcal/mol
reaction energy: +38 kcal/mol

reactant: C#CC[OH:1].[O-][N+]([O-])=[CH2:2]
product: C#CC[O-:1].O=[N+]([O-])[CH3:2]
bonds: broken O1–H3; formed H3–C2
barrier: 18 kcal/mol
reaction energy: +16 kcal/mol

reactant: OCC#[CH:1].[O-][N+]([O-])=[CH2:2]
product: O=[N+]([O-])[CH3:2].OCC#[C-:1]
bonds: broken C1–H3; formed H3–C2
barrier: 26 kcal/mol
reaction energy: +20 kcal/mol

reactant: C#[C:2][CH2:1]O.[O-][N+]([O-])=[CH2:3]
product: C#[C-:2].O=[N+]([O-])[CH2:3][CH2:1]O
bonds: broken C1–C2; formed C1–C3
barrier: 64 kcal/mol
reaction energy: +20 kcal/mol

reactant: C#C[CH2:1][OH:2].[O-][N+:4]([O-])=[CH2:3]
product: C#C[CH3:1].O=[N:4][O-].[O:2]=[CH2:3]
bonds: broken C1–O2, O2–H5, C3–N4; formed C1–H5, O2–C3
barrier: 66 kcal/mol
reaction energy: -3 kcal/mol